Calculated reactions, lowest barriers found (gas phase, no zero-point energy; reactants and products apart; closed-shell steps only; ±0.04 eV)

# NCOCC(N)=C=NC(=O)Cl

| product | barrier (eV) | reaction energy (eV) |
|---|---|---|
| N=C([C]NC(=O)Cl)COCN | 1.58 | 0.82 |
| C=N.NC(=C=NC(=O)Cl)CO | 2.36 | 0.85 |

# CC1=CC1NN.CCO/C=C/F

| product | barrier (eV) | reaction energy (eV) |
|---|---|---|
| CCOC[C@H](F)NN[C@@H]1C=C1C | 2.39 | -1.24 |

# CC1=C(O)OO1.CC1=NC=CN1

| product | barrier (eV) | reaction energy (eV) |
|---|---|---|
| CC1=N[C@H]([C@@]2(C)OOC2=O)CN1 | 0.71 | -1.81 |